Computed reactions, easiest found (gas phase, electronic energies; products apart; closed-shell steps only; from a machine-learned potential)

reactant: C=CN(N)CO/N=C\C
product: C=CN1CONC(C)N1
reaction energy: +8 ± 3 kJ/mol
barrier: 279 ± 3 kJ/mol

reactant: C=CN(N)CO/N=C\C
product: CC(N)N1CC=NCO1
reaction energy: -123 ± 3 kJ/mol
barrier: 307 ± 9 kJ/mol

reactant: C=CN(N)CO/N=C\C
product: C=CN(C)N.C=CN=O
reaction energy: +150 ± 3 kJ/mol
barrier: 313 ± 9 kJ/mol


reactant: CCC(Cl)=C=C=C=NF
product: CCC(Cl)=C=C1N=C1F
reaction energy: -111 ± 3 kJ/mol
barrier: 88 ± 9 kJ/mol

reactant: CCC(Cl)=C=C=C=NF
product: C/C=C(\Cl)C#C/C=N\F
reaction energy: -99 ± 3 kJ/mol
barrier: 220 ± 3 kJ/mol


reactant: C=C(CO)OC(C)(C)CCl
product: C=C(C)CCl.CC(=O)CO
reaction energy: +2 ± 3 kJ/mol
barrier: 184 ± 3 kJ/mol

reactant: C=C(CO)OC(C)(C)CCl
product: CC(=O)CO.CC(C)=CCl
reaction energy: -5 ± 3 kJ/mol
barrier: 192 ± 3 kJ/mol

reactant: C=C(CO)OC(C)(C)CCl
product: C=C(O)CO.CC(C)=CCl
reaction energy: +49 ± 3 kJ/mol
barrier: 257 ± 3 kJ/mol

reactant: C=C(CO)OC(C)(C)CCl
product: C=C(C)CCl.C=C(O)CO
reaction energy: +57 ± 3 kJ/mol
barrier: 266 ± 3 kJ/mol

reactant: C=C(CO)OC(C)(C)CCl
product: C=C=CO.CC(C)(O)CCl
reaction energy: +110 ± 3 kJ/mol
barrier: 350 ± 3 kJ/mol

reactant: C=C(CO)OC(C)(C)CCl
product: C=COC(C)(C)CCl.C=O
reaction energy: +87 ± 3 kJ/mol
barrier: 429 ± 3 kJ/mol